Easiest reactions found, calculated (electronic energies, gas phase; reactants and products apart; closed-shell steps only)

C/C(O)=C\Cl.C1CPON1

| product | barrier (kJ/mol) | reaction energy (kJ/mol) | kind |
|---|---|---|---|
| C[C@@H](O)[C@@H](Cl)P1CCNO1 | 144 ± 3 | -121 ± 3 | addition |


Cl/C=C1/C[C@@H]2O[C@H]12

| product | barrier (kJ/mol) | reaction energy (kJ/mol) | kind |
|---|---|---|---|
| Cl/C=C1\[CH-][O+]=CC1 | 128 ± 9 | 32 ± 9 | ring opening |
| O=CC1C/C1=C/Cl | 181 ± 9 | -64 ± 2 |  |
| O=C1CC(=CCl)C1 | 181 ± 9 | -133 ± 2 |  |
| OC1C=C/C1=C/Cl | 281 ± 2 | -58 ± 2 |  |
| ClC1=CC[C@@H]2O[C@H]12 | 365 ± 2 | -110 ± 2 |  |


NC1=CPCC1.O=C1[C@@H]2C[C@]12S

| product | barrier (kJ/mol) | reaction energy (kJ/mol) | kind |
|---|---|---|---|
| N=C1CCP[C@@H]1[C@]1(O)[C@@H]2C[C@@]21S | 122 ± 4 | -50 ± 4 | addition |


C/C(=N\N)N1CCCC1

| product | barrier (kJ/mol) | reaction energy (kJ/mol) | kind |
|---|---|---|---|
| C/C(NN)=[N+]1/[CH-]CCC1 | 195 ± 3 | 180 ± 3 | [1,4] hydrogen shift |
| C=CCC/N=C(\C)NN | 368 ± 9 | 54 ± 3 |  |


OC(O)N1CNCCO1

| product | barrier (kJ/mol) | reaction energy (kJ/mol) | kind |
|---|---|---|---|
| O.O=CN1CNCCO1 | 221 ± 3 | 15 ± 3 | loss of water |
| OCCNCN=C(O)O | 285 ± 3 | -170 ± 3 |  |
| C=NCCONC(O)O | 294 ± 3 | 62 ± 3 |  |
| C=CNCN(O)C(O)O | 356 ± 3 | 33 ± 3 |  |


COOC(C)C(C)=O

| product | barrier (kJ/mol) | reaction energy (kJ/mol) | kind |
|---|---|---|---|
| CC=O.COC(C)=O | 176 ± 8 | -252 ± 1 | loss of acetaldehyde |
| C=CC(C)=O.COO | 270 ± 1 | 87 ± 1 |  |


C/C=C(\C)N(C)C(C)C

| product | barrier (kJ/mol) | reaction energy (kJ/mol) | kind |
|---|---|---|---|
| C=CC.CC/C(C)=N/C | 221 ± 3 | 59 ± 3 | loss of propene |
| C/[C-]=C(\C)[NH+](C)C(C)C | 274 ± 3 | 259 ± 3 | [1,3] hydrogen shift |


C=C=C/C=C1/SC12N=NC=C2Br

| product | barrier (kJ/mol) | reaction energy (kJ/mol) | kind |
|---|---|---|---|
| C=C1C=CC(=S)C12N=NC=C2Br | 86 ± 9 | -181 ± 4 | [1,5] shift of a group |
| C=C=C=CC(=S)C1=C(Br)CN=N1 | 288 ± 9 | -7 ± 4 |  |